Calculated reactions, lowest barriers found (gas phase, no zero-point energy; reactants and products apart; closed-shell steps only; machine-learned potential)

# CCC1(C)[BH-]2C=[N+]21

| product | reaction energy (kcal/mol) | barrier (kcal/mol) |
|---|---|---|
| B/C=N\C(C)=C/C | -1 ± 1 | 24 ± 1 |
| B/C=N\C(=C)CC | -2 ± 1 | 26 ± 1 |

# CCC1(C)COCCO1

| product | reaction energy (kcal/mol) | barrier (kcal/mol) |
|---|---|---|
| CC/C(C)=C\OCCO | 11 ± 1 | 79 ± 1 |
| C=COC(C)(CC)CO | 10 ± 1 | 84 ± 1 |
| CC/C(C)=C/OCCO | 11 ± 1 | 87 ± 1 |
| C=COCC(C)(O)CC | 6 ± 1 | 88 ± 1 |
| CCC(C)COCC=O | 8 ± 1 | 91 ± 2 |
| CCC(C)(C)OCC=O | 3 ± 1 | 92 ± 2 |

# CNCS/C=C(\N=O)N=S

| product | reaction energy (kcal/mol) | barrier (kcal/mol) |
|---|---|---|
| CNCO/N=C(\C=S)N=S | -6 ± 2 | 28 ± 2 |

# C=CSC(=O)Cl.O=C(F)CS

| product | reaction energy (kcal/mol) | barrier (kcal/mol) |
|---|---|---|
| CC(O/C(F)=C\S)SC(=O)Cl | 6 ± 1 | 39 ± 1 |
| C=CSC(O)(Cl)SCC(=O)F | 1 ± 1 | 43 ± 1 |
| O=C(Cl)SCCO/C(F)=C\S | 6 ± 1 | 43 ± 1 |
| O=C(Cl)SCCO/C(F)=C/S | 6 ± 1 | 45 ± 1 |
| O=C(CS)CC(F)SC(=O)Cl | -10 ± 1 | 45 ± 1 |

# C[C@H](O)[C@H](C)OC=S

| product | reaction energy (kcal/mol) | barrier (kcal/mol) |
|---|---|---|
| C=CC(C)O.O=CS | 18 ± 1 | 44 ± 1 |
| C[C@H](O)[C@H](C)SC=O | -9 ± 1 | 48 ± 1 |
| C=CC(C)O.OC=S | 19 ± 1 | 64 ± 1 |
| C=CC(C)OC=S.O | 17 ± 1 | 78 ± 1 |
| C[C@@H]1OCSO[C@H]1C | 12 ± 1 | 81 ± 1 |

# CC(O)(CO)CCO

| product | reaction energy (kcal/mol) | barrier (kcal/mol) |
|---|---|---|
| C=CC(C)(O)CO.O | 13 ± 1 | 73 ± 1 |
| C=C(CO)CCO.O | 17 ± 1 | 74 ± 1 |
| CC(=O)CCO.CO | 13 ± 1 | 88 ± 1 |
| C.O=C(CO)CCO | 8 ± 1 | 88 ± 1 |
| CC(=O)CO.CCO | 12 ± 1 | 88 ± 1 |
| C=O.CC(O)CCO | 23 ± 1 | 99 ± 1 |

# BrN1CC1.CC1=CNN1N

| product | reaction energy (kcal/mol) | barrier (kcal/mol) |
|---|---|---|
| C[C@]1(Br)[C@@H](N2CC2)NN1N | -43 ± 1 | 27 ± 2 |

# CC#C[C@H](NCC)[C@H]1PN1C

| product | reaction energy (kcal/mol) | barrier (kcal/mol) |
|---|---|---|
| CC#CC(/C=[N+](/C)[PH-])NCC | 12 ± 1 | 31 ± 1 |
| C#CC.CC/N=C\C1PN1C | 21 ± 1 | 72 ± 1 |
| CC#CCNCC.CN1C=P1 | 45 ± 1 | 96 ± 1 |

# C=C=CC(Br)CCC

| product | reaction energy (kcal/mol) | barrier (kcal/mol) |
|---|---|---|
| Br.C#C/C=C\CCC | 20 ± 1 | 46 ± 1 |
| Br.C=C=C/C=C/CC | 18 ± 1 | 47 ± 1 |
| C#CC.CC/C=C/Br | 26 ± 1 | 61 ± 1 |

# NNC(F)=C=C=O

| product | reaction energy (kcal/mol) | barrier (kcal/mol) |
|---|---|---|
| N/N=C(\F)C=C=O | -13 ± 1 | 46 ± 1 |
| F.NN=C=C=C=O | 18 ± 1 | 51 ± 1 |
| N=[NH+]C(F)=C=C[O-] | 56 ± 1 | 61 ± 1 |

# C=C[C@H](O)[C@H](C)CNOCN

| product | reaction energy (kcal/mol) | barrier (kcal/mol) |
|---|---|---|
| C=C[C@H](O)[C@H](C)CNO.C=N | 20 ± 1 | 63 ± 1 |

# C=C(C=S)NCC

| product | reaction energy (kcal/mol) | barrier (kcal/mol) |
|---|---|---|
| CCNC1=CSC1 | 9 ± 1 | 38 ± 1 |
| CCN[C@]12C[C@H]1S2 | 31 ± 1 | 48 ± 1 |
| C=C=CS.CC=N | 38 ± 1 | 63 ± 1 |
| CC/N=C(/C)C=S | 4 ± 1 | 68 ± 1 |